Isomers, calculated energies in eV (gas phase, no zero-point energy; best shapes found)

isomer,energy
C=C(F)C#CF,0.00
FC1=CC=C1F,0.77 ± 0.02
FC1=C2CC12F,1.02 ± 0.02
FC1(F)C2=C1C2,1.71 ± 0.02

---

isomer,energy
CCCC1=CC(=S)CC1C,0.00
CC1CC(=S)CC12CCC2,0.60 ± 0.03
C=CCC(=S)CC1CCC1,1.52 ± 0.03
C=CC1(CC(=C)S)CCC1,1.62 ± 0.03

---

isomer,energy
C=C1CCP(Cl)C(=O)C1=C,0.00
O=C1C2=C(CC2)CCP1Cl,0.11 ± 0.03
C=C(C=O)C(=C)C/C=P\Cl,0.80 ± 0.03
C=CC(=C)C(=C)/C(O)=P/Cl,0.80 ± 0.03

---

isomer,energy
CC(=N)/C(S)=C(\C)S,0.00
C=C(S)/C(S)=C(/C)N,0.08 ± 0.02
C/C(S)=C1\SC1(C)N,0.22 ± 0.02
CC1(N)CC(S)=C1S,0.38 ± 0.02

---

isomer,energy
NP1CC1,0.00
CCP=N,0.04 ± 0.01
NC1CP1,0.53 ± 0.01

---

isomer,energy
CC[Si@](C)(O)[C@H](C)C=O,0.00
CC[Si](C)(CO)C(C)=O,1.91 ± 0.03
CC[Si@H](C)[C@](C)(O)C=O,1.91 ± 0.03